Calculated reactions, lowest barriers found (gas phase, electronic energies; products apart; closed-shell steps only)

reactant: O=C(CF)C(O)Oc1ccccc1
product: O=C1C=CC=CC1.O=CC(=O)CF
barrier: 47.9 ± 0.9 kcal/mol
reaction energy: 35.1 ± 0.9 kcal/mol

reactant: O=C(CF)C(O)Oc1ccccc1
product: O=CC(=O)CF.Oc1ccccc1
barrier: 48.9 ± 0.9 kcal/mol
reaction energy: 16.2 ± 0.9 kcal/mol

reactant: O=C(CF)C(O)Oc1ccccc1
product: O=C(CF)C1O[C@H]2C=CC=C[C@@H]2O1
barrier: 88.0 ± 0.9 kcal/mol
reaction energy: 38.9 ± 0.9 kcal/mol

---

reactant: CC(=O)C(O)S
product: CC(O)(S)C=O
barrier: 28.8 ± 0.5 kcal/mol
reaction energy: 3.0 ± 0.4 kcal/mol

reactant: CC(=O)C(O)S
product: CC(=O)C=S.O
barrier: 36.1 ± 0.4 kcal/mol
reaction energy: 15.9 ± 0.4 kcal/mol

reactant: CC(=O)C(O)S
product: CC(=O)C=O.S
barrier: 53.4 ± 0.4 kcal/mol
reaction energy: 16.7 ± 0.4 kcal/mol

reactant: CC(=O)C(O)S
product: C.OC=S.[C-]#[O+]
barrier: 71.5 ± 0.4 kcal/mol
reaction energy: 14.2 ± 0.4 kcal/mol

---

reactant: O=C(Cc1ccccc1)C(O)[SiH3]
product: O=C1CC2=C[C@H](C=CC2)[SiH2][C@@H]1O
barrier: 57.9 ± 0.8 kcal/mol
reaction energy: 26.8 ± 0.9 kcal/mol

reactant: O=C(Cc1ccccc1)C(O)[SiH3]
product: O=C1C[C@H]2C=CC=C[C@@H]2O[C@@H]1[SiH3]
barrier: 82.1 ± 0.8 kcal/mol
reaction energy: 27.8 ± 0.8 kcal/mol

---

reactant: CSCC(=O)C(O)c1ccc(F)cc1
product: CSC=C=O.O/C=C1\C=CC(F)=CC1
barrier: 82.0 ± 1.0 kcal/mol
reaction energy: 59.1 ± 1.0 kcal/mol

---

reactant: C=CCC(O)C(=O)CCF
product: C=CC.O=CC(=O)CCF
barrier: 46.8 ± 0.7 kcal/mol
reaction energy: 20.2 ± 0.7 kcal/mol

reactant: C=CCC(O)C(=O)CCF
product: C[C@H]1C[C@H](O)/C(=C\CF)O1
barrier: 53.6 ± 0.7 kcal/mol
reaction energy: -3.1 ± 0.7 kcal/mol

reactant: C=CCC(O)C(=O)CCF
product: C=CCC(O)C(=O)C=C.F
barrier: 57.5 ± 0.7 kcal/mol
reaction energy: 11.8 ± 0.7 kcal/mol

reactant: C=CCC(O)C(=O)CCF
product: OC1CCCO/C1=C\CF
barrier: 58.8 ± 0.7 kcal/mol
reaction energy: 2.2 ± 0.7 kcal/mol

reactant: C=CCC(O)C(=O)CCF
product: O[C@H]1C=CC[C@]1(O)CCF
barrier: 63.9 ± 0.7 kcal/mol
reaction energy: -6.3 ± 0.7 kcal/mol

reactant: C=CCC(O)C(=O)CCF
product: C[C@H]1C[C@H](C(=O)CCF)O1
barrier: 69.5 ± 0.7 kcal/mol
reaction energy: 7.5 ± 0.7 kcal/mol

reactant: C=CCC(O)C(=O)CCF
product: C=C=C.O/C=C(\O)CCF
barrier: 71.8 ± 0.7 kcal/mol
reaction energy: 46.1 ± 0.7 kcal/mol

reactant: C=CCC(O)C(=O)CCF
product: O=C(CCF)C1CCCO1
barrier: 77.0 ± 0.7 kcal/mol
reaction energy: -6.8 ± 0.7 kcal/mol

reactant: C=CCC(O)C(=O)CCF
product: C=CCC=O.O=CCCF
barrier: 103.2 ± 0.7 kcal/mol
reaction energy: 22.2 ± 0.7 kcal/mol

---

reactant: CC(=O)C(O)[Si](C)(C)C
product: C[C@]1(O)O[C@H]1[Si](C)(C)C
barrier: 56.8 ± 0.6 kcal/mol
reaction energy: 20.7 ± 0.6 kcal/mol

reactant: CC(=O)C(O)[Si](C)(C)C
product: C[C@]1(O)O[C@@H]1[Si](C)(C)C
barrier: 58.3 ± 0.6 kcal/mol
reaction energy: 21.8 ± 0.6 kcal/mol

reactant: CC(=O)C(O)[Si](C)(C)C
product: C/C(O)=C(\O)[Si](C)(C)C
barrier: 64.0 ± 0.6 kcal/mol
reaction energy: 12.9 ± 0.6 kcal/mol

reactant: CC(=O)C(O)[Si](C)(C)C
product: C=C(O)C(O)[Si](C)(C)C
barrier: 68.7 ± 0.6 kcal/mol
reaction energy: 15.4 ± 0.6 kcal/mol

reactant: CC(=O)C(O)[Si](C)(C)C
product: C.CC(=O)C(O)=[Si](C)C
barrier: 83.1 ± 0.7 kcal/mol
reaction energy: 43.8 ± 0.7 kcal/mol

reactant: CC(=O)C(O)[Si](C)(C)C
product: C.C=[Si](C)C(O)C(C)=O
barrier: 92.9 ± 0.6 kcal/mol
reaction energy: 53.1 ± 0.6 kcal/mol

---

reactant: Nc1ccc(CC(=O)CO)cc1
product: C=O.Cc1ccc(N)cc1.[C-]#[O+]
barrier: 73.1 ± 0.8 kcal/mol
reaction energy: 26.2 ± 0.8 kcal/mol

reactant: Nc1ccc(CC(=O)CO)cc1
product: NC1=C[C@H]2OCC(=O)C[C@@H]2C=C1
barrier: 77.0 ± 0.8 kcal/mol
reaction energy: 26.2 ± 0.8 kcal/mol

reactant: Nc1ccc(CC(=O)CO)cc1
product: N=C1C=CC(CC(=O)CO)=CC1
barrier: 82.0 ± 0.8 kcal/mol
reaction energy: 28.5 ± 0.8 kcal/mol

---

reactant: COc1ccc([C@H](O)C(=O)C[C@@H]2CO2)cc1
product: COc1ccc(C(O)C(=O)CC(C)=O)cc1
barrier: 61.8 ± 2.1 kcal/mol
reaction energy: -27.8 ± 0.6 kcal/mol

---

reactant: C=CC(O)C(=O)CS(C)(=O)=O
product: C=C[C@]1(O)O[C@H]1CS(C)(=O)=O
barrier: 49.0 ± 0.8 kcal/mol
reaction energy: 17.5 ± 0.8 kcal/mol

reactant: C=CC(O)C(=O)CS(C)(=O)=O
product: C=CC1OS(C)(=O)(O)CC1=O
barrier: 52.6 ± 0.8 kcal/mol
reaction energy: 46.4 ± 0.8 kcal/mol

reactant: C=CC(O)C(=O)CS(C)(=O)=O
product: CC1OS(C)(=O)=CC(=O)C1O
barrier: 63.5 ± 0.8 kcal/mol
reaction energy: 18.2 ± 0.8 kcal/mol

reactant: C=CC(O)C(=O)CS(C)(=O)=O
product: C=CC(O)C(=O)CS(=C)(=O)O
barrier: 70.7 ± 0.8 kcal/mol
reaction energy: 49.8 ± 0.8 kcal/mol

reactant: C=CC(O)C(=O)CS(C)(=O)=O
product: C=S1(=O)CC(=O)C(O)CCO1
barrier: 81.1 ± 0.8 kcal/mol
reaction energy: 39.4 ± 0.8 kcal/mol

reactant: C=CC(O)C(=O)CS(C)(=O)=O
product: CS1(=O)=CC(=O)C(O)CCO1
barrier: 83.0 ± 0.8 kcal/mol
reaction energy: 23.7 ± 0.8 kcal/mol

---

reactant: NCC(O)C(=O)Cc1ccc(C(F)(F)F)cc1
product: NC[C@H]1O[C@]2(C=CC(C(F)(F)F)=CC2)CC1=O
barrier: 70.2 ± 1.2 kcal/mol
reaction energy: 24.2 ± 1.2 kcal/mol

---

reactant: C=CCC(O)C(=O)CC(=C)C
product: C=C(C)/C=C1\OCCCC1O
barrier: 57.0 ± 0.4 kcal/mol
reaction energy: -2.2 ± 0.4 kcal/mol

---

reactant: O=C(CO)Cc1ccc(C(F)(F)F)cc1
product: O=C1COC2(C=CC(C(F)(F)F)=CC2)C1
barrier: 69.6 ± 1.1 kcal/mol
reaction energy: 23.7 ± 1.1 kcal/mol